Calculated reactions, lowest barriers found (gas phase, electronic energies; reactants and products apart; closed-shell steps only; machine-learned potential)

reactant: CCPSCC.OCCC(=S)Cl
product: C/C=P\SCC.Cl.OCCC=S
reaction energy: +16.6 ± 0.8 kcal/mol
barrier: 59.6 ± 0.8 kcal/mol

reactant: CCPSCC.OCCC(=S)Cl
product: CCSP[C@@H](C)[C@](S)(Cl)CCO
reaction energy: -15.4 ± 0.8 kcal/mol
barrier: 60.3 ± 0.8 kcal/mol

---

reactant: C/N=C\[C@@]1(F)CC[C@H]1C
product: C=N/C=C(/F)CCCC
reaction energy: -6.2 ± 0.6 kcal/mol
barrier: 62.2 ± 2.1 kcal/mol

reactant: C/N=C\[C@@]1(F)CC[C@H]1C
product: C=N/C=C(\F)CCCC
reaction energy: -3.7 ± 0.6 kcal/mol
barrier: 64.6 ± 0.6 kcal/mol

---

reactant: C[Si](C)(C)C(F)CC(F)F
product: C[Si](C)(C)/C=C/C(F)F.F
reaction energy: +11.4 ± 0.7 kcal/mol
barrier: 56.7 ± 0.7 kcal/mol

reactant: C[Si](C)(C)C(F)CC(F)F
product: C[Si](C)(C)C(F)/C=C\F.F
reaction energy: +22.1 ± 0.7 kcal/mol
barrier: 68.0 ± 0.7 kcal/mol

reactant: C[Si](C)(C)C(F)CC(F)F
product: C[Si](C)(C)C(F)/C=C/F.F
reaction energy: +22.7 ± 0.7 kcal/mol
barrier: 70.7 ± 0.7 kcal/mol

reactant: C[Si](C)(C)C(F)CC(F)F
product: C[Si](C)(C)CC(F)C(F)F
reaction energy: -3.2 ± 0.7 kcal/mol
barrier: 81.3 ± 0.7 kcal/mol

reactant: C[Si](C)(C)C(F)CC(F)F
product: C[C@@H](F)C[C@H](F)[Si](C)(C)F
reaction energy: -39.5 ± 0.7 kcal/mol
barrier: 89.3 ± 0.7 kcal/mol

reactant: C[Si](C)(C)C(F)CC(F)F
product: C=[Si](C)C.FCCC(F)F
reaction energy: +49.7 ± 0.7 kcal/mol
barrier: 95.1 ± 0.8 kcal/mol

reactant: C[Si](C)(C)C(F)CC(F)F
product: C=C[Si](C)(C)C.FC(F)F
reaction energy: +13.5 ± 0.7 kcal/mol
barrier: 107.5 ± 0.8 kcal/mol

---

reactant: C#CC/C=N\OC(C)=O
product: C#C/C=C\NOC(C)=O
reaction energy: +2.5 ± 0.6 kcal/mol
barrier: 38.8 ± 0.6 kcal/mol

---

reactant: COC/C=N/OC(C)=O
product: CC(=O)O.COCC#N
reaction energy: -33.3 ± 0.6 kcal/mol
barrier: 34.8 ± 0.6 kcal/mol

reactant: COC/C=N/OC(C)=O
product: C=C(O)O/N=C/COC
reaction energy: +22.7 ± 0.6 kcal/mol
barrier: 75.2 ± 0.6 kcal/mol

reactant: COC/C=N/OC(C)=O
product: C=C=O.COCCN=O
reaction energy: +48.7 ± 0.6 kcal/mol
barrier: 78.0 ± 0.6 kcal/mol

---

reactant: CCC(C)(C)C(C)(C)O
product: CC(C)=O.CCC(C)C
reaction energy: +6.4 ± 0.4 kcal/mol
barrier: 84.4 ± 0.4 kcal/mol

reactant: CCC(C)(C)C(C)(C)O
product: C.CCC(C)(C)C(C)=O
reaction energy: +3.6 ± 0.4 kcal/mol
barrier: 85.2 ± 0.4 kcal/mol

reactant: CCC(C)(C)C(C)(C)O
product: C.C=C(O)C(C)(C)CC
reaction energy: +14.5 ± 0.4 kcal/mol
barrier: 109.8 ± 0.4 kcal/mol